Calculated reaction energies (gas phase, no zero-point energy; reactants and products apart; from a machine-learned potential, ±0.6 kcal/mol)

From CC1CSNC(N)=N1
* C/C=N/C(=N)N.C=S, ΔE 32.2 kcal/mol
* CC1CSNC(=N)N1, ΔE 5.1 kcal/mol
* CC1CSN=C([NH3+])[N-]1, ΔE 31.6 kcal/mol
* CC1CS[NH2+]C(=N)[N-]1, ΔE 43.6 kcal/mol
* CC1=NC(N)=NSC1.[H][H], ΔE 24.4 kcal/mol
* C=C(C)/N=C(/N)NS, ΔE 19.0 kcal/mol
* C.NC1=NSCC=N1, ΔE 15.2 kcal/mol

* * *

From O=C(CCF)/N=C\Br
* C=CF.O=C=NCBr, ΔE 15.6 kcal/mol

* * *

From CC(=O)/N=C\B(O)O
* C/C(O)=N/C1OB1O, ΔE 32.3 kcal/mol
* [CH]/N=C(/C)OB(O)O, ΔE 22.3 kcal/mol
* C.O=C1N=CB(O)O1, ΔE 11.6 kcal/mol

* * *

From CC(=O)CC(=O)/N=C\C(N)=O
* CC(=O)C/C(O)=N/C1NC1=O, ΔE 36.9 kcal/mol
* CC(=O)CC1(O)N=CC(=O)N1, ΔE -5.7 kcal/mol
* C=NC(=O)CC(C)=O.N=C=O, ΔE 17.1 kcal/mol
* NC(=O)C1CC(=O)CC(O)=N1, ΔE -18.0 kcal/mol

* * *

From CC(=O)/N=C/S(C)=O
* C/C(O)=N/C1CS1=O, ΔE 0.7 kcal/mol

* * *

From C=C/C(N)=C/C.CCPC(=O)Br
* C=CC(N)(CC)O/C(Br)=P/CC, ΔE 6.7 kcal/mol

* * *

From C#CSC1(O)CC=NC1
* C=C=S.O=C1CC=NC1, ΔE -2.9 kcal/mol
* C=C=S.OC1=CN=CC1, ΔE 6.6 kcal/mol
* C#CS.O=C1CC=NC1, ΔE 12.8 kcal/mol

* * *

From CC(=O)/N=C\Br
* C#N.CC(=O)Br, ΔE 6.3 kcal/mol